Calculated reactions (gas phase, no zero-point energy; products apart; closed-shell steps only)

CN[C@H]1[C@H:1]2O[C@H](OC)[C@@:2]12OC → CN[C@H]1[C:1]O[C@H](OC)[C@H:2]1OC (rearrangement): broken C1–C2, C1–H3; formed C2–H3; Ea = 231 ± 3 kJ/mol; ΔE = 34 ± 3 kJ/mol

C1=[N:4][CH:3]([CH:2]=[NH:1])OCC1 → [CH-]1CCO[CH:3]=[NH+:4]1.[N:1]#[CH:2] (loss of hydrogen cyanide): broken N1–H5, C2–C3; formed N4–H5; Ea = 240 ± 3 kJ/mol; ΔE = 192 ± 2 kJ/mol

C1=N[CH:3]([CH:2]=[NH:1])OCC1 → C1=N[C:3]2(OCC1)[NH:1][CH2:2]2 (rearrangement): broken C3–H4; formed N1–C3, C2–H4; Ea = 274 ± 9 kJ/mol; ΔE = 43 ± 2 kJ/mol

C1=N[CH:2](C=[NH:1])[O:3]CC1 → C1=[N:1][CH:2]1/N=C\CC[OH:3] (rearrangement): broken N1–H4, C2–O3; formed N1–C2, O3–H4; Ea = 288 ± 2 kJ/mol; ΔE = 159 ± 2 kJ/mol

N=CC1N=C[CH2:1][CH2:2][O:3]1 → N=CC(/N=C\[CH:1]=[CH2:2])[OH:3] (rearrangement): broken C1–H4, C2–O3; formed O3–H4; Ea = 293 ± 3 kJ/mol; ΔE = 40 ± 2 kJ/mol

C1C[CH:4]=N[CH:3]([CH:2]=[NH:1])O1 → C1C[CH:4]2N=[C:3](O1)[CH2:2][NH:1]2 (rearrangement): broken C3–H5; formed N1–C4, C2–H5; Ea = 437 ± 2 kJ/mol; ΔE = 194 ± 2 kJ/mol

C/C=C\[NH:1]C=[C:2]=C=O → C/C=C\[N:1]=C\[CH:2]=C=O ([1,3] hydrogen shift): broken N1–H3; formed C2–H3; Ea = 171 ± 2 kJ/mol; ΔE = -37 ± 2 kJ/mol

O=C=C=[CH:2]N/C=C\[CH3:1] → [O-]C#C[CH2:2]/[NH+]=C/C=[CH2:1] ([1,5] hydrogen shift): broken C1–H3; formed C2–H3; Ea = 307 ± 9 kJ/mol; ΔE = 182 ± 2 kJ/mol

C/[CH:1]=C\[NH:2]C=C=C=O → C[CH2:1]/C=[N:2]/C=C=C=O ([1,3] hydrogen shift): broken N2–H3; formed C1–H3; Ea = 329 ± 2 kJ/mol; ΔE = 34 ± 2 kJ/mol

CC(=O)[CH2:3][CH:2](C)[NH:1]C → CC(=O)/[CH:3]=[CH:2]\C.C[NH2:1] (loss of methylamine): broken N1–C2, C3–H4; formed N1–H4; Ea = 262 ± 2 kJ/mol; ΔE = 84 ± 2 kJ/mol

CNC(C)[CH2:1]C(C)=[O:2] → CNC(C)/[CH:1]=C(/C)[OH:2] ([1,3] hydrogen shift): broken C1–H3; formed O2–H3; Ea = 305 ± 2 kJ/mol; ΔE = 27 ± 2 kJ/mol

CC(C[C:2](=O)[CH3:3])[NH:1]C → CC1C[C:2](=O)[N:1]1C.[CH4:3] (loss of methane): broken N1–H4, C2–C3; formed N1–C2, C3–H4; Ea = 359 ± 2 kJ/mol; ΔE = 22 ± 2 kJ/mol

C#CO/C(C)=C/[NH:1]C[SH:2] → C#CO/C(C)=C/[NH2+:1]C[S-:2] ([1,3] hydrogen shift): broken S2–H3; formed N1–H3; Ea = 157 ± 3 kJ/mol; ΔE = 115 ± 3 kJ/mol

C#CO/[C:1](C)=C/NC[SH:2] → C#CO[CH:1](C)/C=[NH+]/C[S-:2] ([1,5] hydrogen shift): broken S2–H3; formed C1–H3; Ea = 162 ± 3 kJ/mol; ΔE = 90 ± 3 kJ/mol

SCN/C=[C:3](/[O:2]C#[CH:1])[CH3:4] → C(=[CH2:1])=[O:2].SCNC=[C:3]=[CH2:4] (loss of ketene): broken O2–C3, C4–H5; formed C1–H5; Ea = 180 ± 3 kJ/mol; ΔE = -12 ± 3 kJ/mol

C#CO/C(C)=C/[NH:1][CH2:2][SH:3] → C#CO/C(C)=C/[N:1]=[CH2:2].[SH2:3] (loss of hydrogen sulfide): broken N1–H4, C2–S3; formed S3–H4; Ea = 187 ± 3 kJ/mol; ΔE = 62 ± 3 kJ/mol

C/[C:3](=C\[NH:4]CS)O[C:2]#[CH:1] → C[C:3]1(/C=[N:4]/CS)O[C:2]1=[CH2:1] (rearrangement): broken N4–H5; formed C1–H5, C2–C3; Ea = 230 ± 3 kJ/mol; ΔE = -84 ± 3 kJ/mol

C#C[O:1]/[C:2](=C/NCS)[CH3:3] → C#C[OH:1].SCNC=[C:2]=[CH2:3] (fragmentation): broken O1–C2, C3–H4; formed O1–H4; Ea = 303 ± 3 kJ/mol; ΔE = 129 ± 3 kJ/mol

C[C:3]1([CH2:2][CH3:1])NCC[CH:4]=C1F → C[C:3]1=C(F)[CH2:4]CCN1.[CH2:1]=[CH2:2] (loss of ethylene): broken C1–H5, C2–C3; formed C4–H5; Ea = 256 ± 3 kJ/mol; ΔE = 100 ± 3 kJ/mol

CC[C:1]1(C)[NH:2]CCC=[C:3]1F → CC/[C:1](C)=[N:2]\CC/C=[CH:3]/F (rearrangement): broken C1–C3, N2–H4; formed C3–H4; Ea = 352 ± 3 kJ/mol; ΔE = 70 ± 3 kJ/mol

C[CH2:1][C:2]1(C)C(F)=CCC[NH:3]1 → C[C:2]1=[N:3]CCC=C1F.C[CH3:1] (loss of ethane): broken C1–C2, N3–H4; formed C1–H4; Ea = 420 ± 3 kJ/mol; ΔE = 60 ± 3 kJ/mol

CCC1(C)C(F)=C[CH2:3][CH2:2][NH:1]1 → CCC(C)(/C(F)=C\[CH3:3])[N:1]=[CH2:2] (rearrangement): broken N1–H4, C2–C3; formed C3–H4; Ea = 461 ± 3 kJ/mol; ΔE = 89 ± 3 kJ/mol

N[N:2](C=[CH2:1])[O:3][CH3:4] → N/[N:2]=C\[CH3:1].[O:3]=[CH2:4] (loss of formaldehyde): broken N2–O3, C4–H5; formed C1–H5; Ea = 125 ± 2 kJ/mol; ΔE = -107 ± 2 kJ/mol

C=C[N:1]([NH2:2])[O:3]C → C=C[N:1]=[NH:2].C[OH:3] (loss of methanol): broken N1–O3, N2–H4; formed O3–H4; Ea = 165 ± 9 kJ/mol; ΔE = -61 ± 2 kJ/mol

CCC1CCC(=[CH2:1])N1C#[C:2]N → CCC1CCC2=[N+]1[C-]=[C:2](N)[CH2:1]2 (ring closure (ring of 5)): formed C1–C2; Ea = 132 ± 3 kJ/mol; ΔE = 22 ± 3 kJ/mol

C=C1CCC(CC)N1C#[C:1][NH2:2] → C=C1CCC(CC)N1[C][CH:1]=[NH:2] ([1,2] hydrogen shift): broken N2–H3; formed C1–H3; Ea = 298 ± 3 kJ/mol; ΔE = 52 ± 3 kJ/mol